Hydrogen shift: 9 computed examples (electronic energies, gas phase; closed-shell steps only; ±0.03 eV)

(barrier; eV)
CC1(C#C[SiH3])NSP1 → CC1(C#C[SiH3])[NH2+]S[P-]1: 2.00
CCN1CC=CB1C → CC[N+]1=CC=C[BH-]1C: 3.67
C[C@H]1CCCN[C@@H]1C → C[C-]1CCC[NH2+]C1C: 3.46
N=CC(=N)/C=C1\O[C@H](F)[Si@H]1Cl → N=C/C([NH-])=C/C1=[Si](Cl)C(F)[OH+]1: 3.33
CCC1=CC(=O)N(O)CC1 → CCC1=CC[NH+](O)C([O-])=C1: 2.41
C=CN1CNC(=O)C1=O → C=C[NH+]1CN=C([O-])C1=O: 3.70
O=C1C(Cl)=NC2=C1NOC2 → [O-]C1=C2[NH2+]OC=C2N=C1Cl: 2.67
OC1CSC(C#CBr)=C1Cl → OC1=C(Cl)C(=C=[C-]Br)[SH+]C1: 2.60
N#C/N=C\N1C=COC1 → N#C/N=C\[N+]1=COC[CH-]1: 3.19